Calculated relative energies of isomers, kcal/mol (gas phase, electronic energies; best shapes found; machine-learned potential, ±0.6 kcal/mol)

CC[C@@H]1CCC[Si@@]1(C)O  0
C/C=C/[Si](C)(O)CCC  11
CCC[Si@@]1(C)O[C@@H]1CC  42
CCC[Si@@]1(C)O[C@H]1CC  42

---

C=C(N)C(N)=S  0
C=C(N)C(=N)S  11
C=C1NC1(N)S  45
C=C([NH-])C(=[NH2+])S  46

---

FC12SCCC1=C2Br  0
FC1(Br)C2=C1SCC2  3
FC1=C2CCSC12Br  6
FC1=C2SCCC12Br  6

---

C=C(C)COCO/C=C/CC  0
C=CCCOCOCC(=C)C  2
C=C(C)COCOCC1CC1  7

---

C/C=C\C=C(/C)C(C)=O  0
CCC=C=C(C)C(C)=O  13
CCC#C/C(C)=C(/C)O  21
C=C(O)C(C)C#CCC  29

---

CC(S)(C=O)C(=O)Cl  0
C[C@@]1(C(=O)Cl)S[C@@H]1O  2
C[C@@]1(C=O)S[C@@]1(O)Cl  13

---

CC1(C)C(=O)CCC1C(=O)Cl  0
CC1(C)C(=O)CC/C1=C(/O)Cl  18
C=CC(C(=O)Cl)C(C)(C)C=O  27
C=CC(=O)C(C)(C)/C=C(\O)Cl  38

---

CS(=O)(=O)C(=C\O)/C=C/N  0
CS(=O)(=O)C(C=O)CC=N  0
CS(=O)(=O)C(C=O)/C=C/N  1
CS(=O)(=O)[C@@H]1[C@@H](O)[C@H]1C=N  12
CS(=O)(=O)/C(=C/C=[NH2+])C[O-]  51

---

CC(=O)C(/C=C\Br)=C\O  0
C/C(O)=C(C=O)\C=C/Br  0
CC(=O)C(C=O)/C=C\Br  6
C=C(O)C(C=O)/C=C\Br  17
C=C1O[C@@H](O)[C@H]1/C=C\Br  28

---

CC(=O)COCOCC=O  0
CC(=O)CO[C@@H]1OC[C@H]1O  4
CC(=O)COCO/C=C/O  11